Loss of methane, calculated barrier (gas phase, no zero-point energy; closed-shell steps only; machine-learned potential)

(barrier; kcal/mol)
C=CC[OH+]C(C)(C)C>>C.C=CC[O+]=C(C)C  61.6 ± 0.3
C=C(/C(O)=C/CC)C(C)F>>C.C=CC(=O)C(=C)C(C)F  64.7 ± 0.7
C=C1NCN=NC1(C)CN>>C.C=C1NC=NN=C1CN  66.3 ± 0.7
CC(C)/C=C\N>>C.C/C=C\C=N  72.2 ± 0.4
CC/C(O)=C\PC>>C.C/C=C(\O)C=P  74.3 ± 0.5
CS(=O)(=O)/C=C\N>>C.N=CC=S(=O)=O  75.7 ± 0.5
C[C@]1(C=O)C=C[C@@H](O)C1>>C.O=CC1=CC=C(O)C1  77.6 ± 0.4
CO[SiH](C=C(C)C)CCl>>C.CC(C)=C[Si](=O)CCl  87.7 ± 0.7
CCC(=C=C(C)[SiH2]C)COC>>C.CCC(=C=C(C)[SiH2]C)C=O  89.8 ± 2.1
CCP(CC)C(C)O>>C.CCP(C=O)CC  90.1 ± 2.1
CC(O)COC(=O)S>>C.O=CCOC(=O)S  92.6 ± 0.6
C=C(C[C@H](C)O)[C@@H](C)F>>C.C=C(/C=C\O)C(C)F  112.8 ± 0.6